Loss of hydrogen sulfide, calculated (electronic energies, gas phase; products apart; closed-shell steps only)

(barrier, reaction energy; kJ/mol)
- C=C(Br)C(C)(S)S → C=C(Br)C(C)=S.S: 179 ± 2, 58 ± 2
- CC(S)C1CC(=O)C1 → CC=C1CC(=O)C1.S: 303 ± 2, 92 ± 2
- CCC#CC(S)C=S → CC=C=C=CC=S.S: 271 ± 3, 79 ± 2
- C=C(Br)C(C)(S)S → C=C(S)C(=C)Br.S: 263 ± 9, 77 ± 2
- CO[C@@](C)(O)[C@@](N)(S)OC=S → COC(C)(O)C(=N)OC=S.S: 205 ± 3, 62 ± 3
- COC(O)(S)CCCCBr → COC(=O)CCCCBr.S: 129 ± 3, -32 ± 3